Ring closure (ring of 4): 12 computed examples (electronic energies, gas phase; closed-shell steps only; from a machine-learned potential, ±0.6 kcal/mol)

(barrier, reaction energy; kcal/mol)
- CC(=O)C(=C=O)C#N → CC1=C(C#N)C(=O)O1: 14, 11
- O=C=C(S)C=O → O=C1OC=C1S: 17, 14
- CCC(=C=O)C(F)=C(C)C → CCC1=C(F)C(C)(C)C1=O: 26, -3
- C=C(S)C(C)=C=C=O → CC1=C(S)CC1=C=O: 35, -2
- C=CC(C)=[N+]=[N-] → CC1=CC[N+]1=[N-]: 38, 34
- C=C(C)/C(C)=C(/F)Br → CC1=C(C)C(F)(Br)C1: 39, -5
- C=N/C(C=O)=C(/O)C(C)C → CC(C)C1(O)CN=C1C=O: 42, 15
- C=N/C=C/C(C)(CN)SC → CS[C@@](C)(CN)[C@H]1C=NC1: 42, 8
- C=C(Cl)C(=C)C1(C)CO1 → CC1(C2=C(Cl)CC2)CO1: 43, 7
- C=N/C(CCOC)=N\P → COCCC1=NCN1P: 47, 7
- CCC/C=C(C)/C=C(/C)O → CCC[C@@H]1C(C)=C[C@]1(C)O: 55, 11
- C=C1NSC(F)C=C1N → NC1=C2C[C@@H]1[C@H](F)SN2: 70, 48